Computed reactions, easiest found (gas phase, electronic energies; relative to separate molecules; ±4 kJ/mol)

reactant: C#CN1C=NN1.O=C=NC1=CN1
product: O=C=NC1=NC1/C=C/N1C=NN1
barrier: 29 kJ/mol
reaction energy: -354 kJ/mol

reactant: C#CN1C=NN1.O=C=NC1=CN1
product: O=C1C=C(N2C=NN2)C2NC2=N1
barrier: 77 kJ/mol
reaction energy: -323 kJ/mol